Calculated reactions (gas phase, no zero-point energy; relative to separate molecules; closed-shell steps only; from a machine-learned potential)

reactant: C#CC(=S)C[C@H](Cl)[C@@H](C)OC
product: C#CC(=S)/C=C/C(C)OC.Cl
barrier: 56.9 ± 0.8 kcal/mol

reactant: C#CC(=S)C[C@H](Cl)[C@@H](C)OC
product: C#CC(=S)C/C=C(/C)OC.Cl
barrier: 57.8 ± 0.8 kcal/mol

reactant: C#CC(=S)C[C@H](Cl)[C@@H](C)OC
product: C=C1C(=S)C[C@H](Cl)[C@@]1(C)OC
barrier: 59.9 ± 2.1 kcal/mol

reactant: C#CC(=S)C[C@H](Cl)[C@@H](C)OC
product: C=C1C(=S)C[C@]1(Cl)[C@@H](C)OC
barrier: 60.3 ± 2.1 kcal/mol

reactant: C#CC(=S)C[C@H](Cl)[C@@H](C)OC
product: C#CC(=S)C/C(Cl)=C/C.CO
barrier: 69.9 ± 0.8 kcal/mol

reactant: C#CC(=S)C[C@H](Cl)[C@@H](C)OC
product: C#CC(=S)CC(Cl)C=C.CO
barrier: 75.1 ± 0.8 kcal/mol

reactant: C#CC(=S)C[C@H](Cl)[C@@H](C)OC
product: C=C1C(=S)[C@@H]1[C@H](Cl)[C@@H](C)OC
barrier: 79.3 ± 2.1 kcal/mol

reactant: CC1(O)CCC(=O)O1
product: CC(=O)CCC(=O)O
barrier: 46.3 ± 0.3 kcal/mol

reactant: CC1(O)CCC(=O)O1
product: C=C(O)CCC(=O)O
barrier: 58.9 ± 0.3 kcal/mol

reactant: CC1(O)CCC(=O)O1
product: C/C(O)=C/CC(=O)O
barrier: 68.9 ± 0.3 kcal/mol

reactant: CC1(O)CCC(=O)O1
product: CCC(=O)OC(C)=O
barrier: 89.3 ± 0.3 kcal/mol

reactant: CC1(O)CCC(=O)O1
product: C.O=C1CCC(=O)O1
barrier: 92.2 ± 0.3 kcal/mol

reactant: CCB(N)OC.CCc1nsoso1
product: CCB([NH2+]C1(CC)OS(=O)N1[S-])OC
barrier: 30.5 ± 1.0 kcal/mol

reactant: CCOCNC1=NOO1.OP1CCC1
product: CCOCN/C(=N/OO)OP1CCC1
barrier: 44.6 ± 1.0 kcal/mol